Calculated reactions (electronic energies, gas phase; closed-shell steps only; from a machine-learned potential)

Reactant: C/C=C/OC1=NN(C)C1
Product: C=C(/N=N/C)O/C=C/C
Barrier: 1.41 ± 0.03 eV

Reactant: C/C=C/OC1=NN(C)C1
Product: C/C=C/OC#N.C=NC
Barrier: 1.75 ± 0.09 eV

Reactant: C/C=C/OC1=NN(C)C1
Product: C=NCC(=N)O/C=C/C
Barrier: 3.52 ± 0.09 eV

Reactant: COC/C=C\OCc1cccs1
Product: C=C1SC=C[C@H]1[C@H](C=O)COC
Barrier: 1.57 ± 0.04 eV

Reactant: COC/C=C\OCc1cccs1
Product: C=CCOCc1cccs1.C=O
Barrier: 2.23 ± 0.04 eV

Reactant: COC/C=C\OCc1cccs1
Product: C=C1CC=CS1.COCC=C=O
Barrier: 2.46 ± 0.04 eV

Reactant: COC/C=C\OCc1cccs1
Product: COC/C=C\O/C=C1/C=CCS1
Barrier: 4.21 ± 0.04 eV

Reactant: C[C@H]1CN1SS[C@@](O)(F)[SiH3]
Product: CC1CN1SSC(O)=[SiH2].F
Barrier: 2.56 ± 0.03 eV

Reactant: CCC(O)(CCl)/N=C/C=C=O
Product: CCC(=O)CCl.N=CC=C=O
Barrier: 2.06 ± 0.03 eV

Reactant: CCC(O)(CCl)/N=C/C=C=O
Product: CC.O=C=C/C=N/C(=O)CCl
Barrier: 3.74 ± 0.03 eV